Loss of water, calculated barrier and reaction energy (gas phase, electronic energies; products apart; closed-shell steps only; from a machine-learned potential, ±0.6 kcal/mol)

(barrier, reaction energy; kcal/mol)
CCN(C)C(C)(O)O>>C=C(O)N(C)CC.O  51.0  16.3
C=C1CCP(O)N1>>C=C1CCP=N1.O  63.6  40.5
C=C1CCP(O)N1>>C=C1CC=PN1.O  65.8  37.9
C/C=C1\NC(NO)CS1>>C/C=C1\NC(=N)CS1.O  65.8  -34.1
C/C(=N\CN)C(C)O>>C=C/C(C)=N/CN.O  70.7  16.1
OC[C@@H]1CCCO[Si@@H]1O>>C=C1CCCO[SiH]1O.O  72.1  12.6
CC1=C[C@@H](Cl)[C@]1(C)O>>CC1=CC(Cl)=C1C.O  79.3  48.6
C[C@@](Cl)(CO)[C@@](O)(C=O)CF>>CC(Cl)(CO)/C(C=O)=C\F.O  79.5  15.6